Substituent effects on [R]C1=CCC1 with formic acid (addition), computed (gas phase, no zero-point energy; relative to separate molecules; closed-shell steps only; lowest routes found)

R = phenyl: C1=C(c2ccccc2)CC1.O=CO → OCOC1(c2ccccc2)C=CC1

| R | barrier (kcal/mol) | reaction energy (kcal/mol) |
|---|---|---|
| 2-oxopropyl | 54.5 ± 0.4 | 9.0 ± 0.5 |
| H | 55.0 ± 0.3 | 9.1 ± 0.3 |
| methoxymethyl | 55.8 ± 0.4 | 10.2 ± 0.4 |
| acetyl | 56.8 ± 0.4 | 12.5 ± 0.4 |
| difluoromethyl | 57.0 ± 0.7 | 9.8 ± 0.7 |
| phenyl | 57.0 ± 0.5 | 15.2 ± 0.5 |
| chloro | 57.4 ± 0.6 | 9.2 ± 0.6 |
| bromo | 57.7 ± 0.6 | 8.5 ± 0.6 |
| carboxy | 58.0 ± 0.4 | 13.9 ± 0.4 |